Isomers by computed energy, kcal/mol (gas phase, no zero-point energy; best shapes found; ±0.5 kcal/mol)

| isomer | energy |
|---|---|
| CC1=COC(C)(C)CS1 | 0 |
| CCC1(C)OC=C(C)S1 | 3 |
| CC(C)=CSC(C)C=O | 9 |
| C=C(C)CSC(C)C=O | 11 |
| C=C(C)CS/C(C)=C\O | 14 |
| CC(=S)C1CC(C)(C)O1 | 18 |
| C[C-]1CSC(C)(C)C=[O+]1 | 51 |

| isomer | energy |
|---|---|
| CC1=NCC(=O)C1 | 0 |
| CC1=NCC(O)=C1 | 6 |
| C=C1CC(=O)CN1 | 9 |
| CC1=NC=C(O)C1 | 11 |
| C=N/C(C)=C\C=O | 24 |
| C=C(C)/N=C\C=O | 29 |
| C=C1CC2(O)CN12 | 53 |

| isomer | energy |
|---|---|
| CC/C=C1/S/C1=N\C(F)=C=S | 0 |
| CCC1C#CN=C(F)C(=S)S1 | 2 |
| CCC1SC1=C=NC(F)=C=S | 9 |

| isomer | energy |
|---|---|
| C/C=C/C(=O)CCC=O | 0 |
| C/C=C\C(=O)CCC=O | 2 |
| CC=C=C(CC)OC=O | 21 |
| CC=C=C1CCC(O)O1 | 22 |
| CC=C=C(O)CCC=O | 28 |
| CC=C=C(O)C/C=C/O | 37 |

| isomer | energy |
|---|---|
| CC1(C)C(=N)CCC1CN | 0 |
| C=C(CN)C(C)(C)C(C)=N | 18 |
| C=C(N)C(C)(C)C(=C)CN | 22 |

| isomer | energy |
|---|---|
| CC(Cl)S(=O)Cl | 0 |
| CS(=O)C(Cl)Cl | 14 |
| [CH2-][S+](O)C(Cl)Cl | 44 |
| C[S+](O)[C-](Cl)Cl | 54 |
| C[S+]([CH-]Cl)OCl | 74 |